Computed reactions, easiest found (electronic energies, gas phase; products apart; closed-shell steps only; machine-learned potential)

reaction, barrier, reaction energy (kcal/mol)
CC(=O)OC(C)O >> CC(=O)O.CC=O  21.4 ± 0.3  13.9 ± 0.3
CC(=O)OC(C)O >> C=CO.CC(=O)O  48.7 ± 0.3  23.2 ± 0.3
CC(=O)OC(C)O >> C=C(O)OC(C)O  77.3 ± 0.3  28.9 ± 0.3
CC(=O)OC(C)O >> C=COC(C)=O.O  78.4 ± 0.3  24.1 ± 0.3
CC(=O)OC(C)O >> C=C=O.CC(O)O  79.7 ± 0.3  40.6 ± 0.3
CC(=O)OC(Cc1ccccc1)C(F)(F)F >> CC(=O)O.FC(F)(F)/C=C\c1ccccc1  58.1 ± 1.1  17.3 ± 1.1
CC(=O)OC(Cc1ccccc1)C(F)(F)F >> CC(=O)OC(Cc1ccccc1)=C(F)F.F  80.8 ± 1.1  34.8 ± 1.1
CCC(OC(C)=O)[N+](=O)[O-] >> CC(=O)ON=O.CCC=O  43.9 ± 0.7  18.1 ± 0.7
CCC(OC(C)=O)[N+](=O)[O-] >> CCC(ON=O)OC(C)=O  57.6 ± 0.7  -1.1 ± 0.7
CCC(OC(C)=O)[N+](=O)[O-] >> C=C=O.CCC=O.O=NO  60.9 ± 0.7  48.7 ± 0.7
CCC(OC(C)=O)[N+](=O)[O-] >> C=C([O-])OC(CC)[N+](=O)O  68.2 ± 2.1  60.5 ± 2.1
CCC(OC(C)=O)[N+](=O)[O-] >> CC/C(OC(C)=O)=[N+](/[O-])O  68.5 ± 0.7  17.8 ± 0.7